Calculated relative energies of isomers, kcal/mol (electronic energies, gas phase; best shapes found; ±0.6 kcal/mol)

C=C=C(/C=C/C)CN  0.0
C#C/C(=C\CC)CN  1.2
C=C=C(/C=C\C)CN  2.3
C=C=C(CN)C1CC1  10.6

NC(/N=C(/F)Cl)=N\C=O  0.0
NC(/N=C(\F)Cl)=N\C=O  1.8
NC1=NC(F)(Cl)N1C=O  9.3
N=C=NC(F)(Cl)/N=C/O  14.4

C[SiH](O)OC(=O)F  0.0
C[SiH2]OOC(=O)F  115.2
C[SiH2]OC1(F)OO1  126.5

C=C1C(=N)OC[C@H](O)[C@H]1C  0.0
C=C(C#N)[C@H](C)[C@@H](O)CO  1.1
C=C(O)C(C)C(=C)C(=N)O  2.7
C=C(C=N)[C@H](C)[C@@H](O)C=O  7.3
C/C=C(/C)C(=N)OCC=O  8.2
CC(=C=N)[C@H](C)[C@@H](O)C=O  17.5

CC(C)=NC=C=O  0.0
C[C@]12C[C@H](C=N1)O2  18.0
CC1(C)N=C[C]O1  27.4
CC1(C)NC#CO1  75.6

O=C(Br)C(O)S/C=N/O  0.0
O/N=C1/S[C@@H](O)[C@@]1(O)Br  4.0
O=N[C@H]1S[C@@H](O)[C@@]1(O)Br  26.4